Calculated barriers (gas phase, electronic energies)

product, barrier (kJ/mol)

**CC(=O)OC(C=O)CN**
CC(=O)O[C@@H]1CN[C@@H]1O	214 ± 3
CC(=O)O.N/C=C/C=O	232 ± 3  (loss of acetic acid)
C=C1O[C@@H](CN)[C@@H](O)O1	243 ± 3
CC(=O)O.N/C=C\C=O	245 ± 3  (loss of acetic acid)
C[C@@H]1OC(=O)[C@@H](CN)O1	281 ± 3
CC(=O)O/C(=C/O)CN	298 ± 3  ([1,3] hydrogen shift)
CC(=O)O.NCC=C=O	305 ± 3  (loss of acetic acid)
C=C(O)OC(C=O)CN	327 ± 3  ([1,3] hydrogen shift)
CC(=O)O.NCC1[C]O1	328 ± 3  (loss of acetic acid)

---

**CC(=O)OC(N)CP(C)C**
CC(=O)O.CP(C)CC=N	95 ± 3  (loss of acetic acid)
CC(=O)O.CP(C)/C=C/N	148 ± 3  (loss of acetic acid)
CC=O.CP(C)CC(N)=O	273 ± 3  (loss of acetaldehyde)
CC(=O)CP(C)C.NC=O	325 ± 3
C=C=O.CP(C)CC(N)O	350 ± 3  (loss of ketene)

---

**C=C1NC1CF**
N=C1CC1CF	161 ± 9  ([1,3] shift of a group)
C=[C-]/[NH+]=C\CF	201 ± 2  (ring opening)
C=[C-]/[NH+]=C/CF	207 ± 2  (ring opening)
C=C=NCCF	231 ± 2
C=C/N=C/CF	294 ± 2
C=C1NCC1F	306 ± 2
C=C1NC1=C.F	319 ± 2  (loss of hydrogen fluoride)
C#CC(N)CF	364 ± 2

---

**CC(=O)OC(CC#N)S(C)(=O)=O**
CC(=O)O.CS(=O)(=O)/C=C/C#N	207 ± 4  (loss of acetic acid)
C=S(=O)(O)C(CC#N)OC(C)=O	270 ± 4  ([1,3] hydrogen shift)
C=C(O)OC(CC#N)S(C)(=O)=O	320 ± 4  ([1,3] hydrogen shift)
C=S1(=O)OC(=N)CC1OC(C)=O	393 ± 4
CC(=O)OC1(S(C)(=O)=O)CC1=N	423 ± 4